Isomers by computed energy, kJ/mol (electronic energies, gas phase; best shapes found; ±3 kJ/mol)

CC(C)CS(=O)(=O)Cl < CC(C)S(=O)(=O)CCl < CC(C)C=S(=O)(O)Cl < CC1CS(=O)(O)(Cl)C1
0, 24, 184, 229

SB1CCC2ON[SiH2]N12 < B1SCCC2ON[SiH2]N12 < S[C@@H]1BN2[SiH2]NO[C@H]2C1 < ON[SiH2]N1BC(S)C=C1 < SC1[BH2-][N+]2=C(C1)ON[SiH2]2
0, 20, 113, 139, 177

N[C@@H]1CO[C@]2(Cl)SCN[C@]12O < NCS[C@@]1(Cl)OC[C@@H](N)C1=O < N[C@@H]1CO[C@]2(Cl)SCN[C@@]12O < NCS[C@@]1(Cl)OC[C@H]2N[C@]21O
0, 30, 41, 108

CCC(=N)/C=N/C < CCC(N)=C=NC < C[NH+]1[C-]=C(N)CC1
0, 82, 210

C=C1S[C@@](C)(CC)[C@]1(C)NC < C/C=C(\C)C(C)(NC)C(C)=S < CC[C@@]1(C)N(C)[C@@]1(C)C(C)=S
0, 10, 40

CSSC1CN(C)C1=O < CN1C[C@@H]2SSC[C@@]21O < C/N=C/C(C=O)SSC < CNCC(=C=O)SSC < C=NCC(C=O)SSC < CSSC1=C(O)N(C)C1
0, 57, 68, 78, 82, 127

CC(=O)N1CNCC1CBr < C=NCC(CBr)NC(C)=O < C=NCC(CBr)/N=C(/C)O < C/C(O)=N/CNC/C=C/Br < C[C@@]1(O)N2C[C@H](CBr)N1C2
0, 27, 87, 109, 196

C=C(C)C(=N)C(O)C(=O)O < C[C@@H]1C(=N)C(O)=C(O)[C@@H]1O < C[C@@H]1C(=N)[C@@H](O)C(=O)[C@H]1O < C[C@@H]1C(=N)[C@@H](O)C(=O)[C@@H]1O < C[C@@H]1C(=N)[C@@H](O)[C@]2(O)O[C@H]12 < C[C@H]1[C@H]2O[C@@]2(O)[C@@H]2O[C@@]21N < C[C@H](C(=N)[CH-][OH2+])[C@H]1OC1=O
0, 6, 15, 23, 83, 145, 404

C/C(C(=N)F)=C(\F)C=C=O < C/C(C(=N)F)=C(\F)C#CO < CC1=C(F)C([C]O)N=C1F < CC1(C(F)=C=CO)N=C1F < C[C@@]12N[C@]1(F)C(O)=C=C2F
0, 135, 173, 253, 293

C#C/N=C(/F)C(N)CC=O < C=C=N[C@@]1(F)N[C@H]1CC=O < C=C=N[C@@]1(F)N[C@H]1/C=C/O
0, 17, 44